Easiest reactions found, calculated (gas phase, electronic energies; products apart; closed-shell steps only; machine-learned potential)

reaction, barrier, reaction energy (kcal/mol)
CCC1CN1N(C)C>>CC[C-]1CN1[NH+](C)C,63.2 ± 0.6,+61.3 ± 0.6
C#C/C(=C(\N)Br)C(N)Br>>C=C=C(C(=N)Br)C(N)Br,44.1 ± 0.6,-7.3 ± 0.6
ClC1=NCCSO1>>C=NC(=O)Cl.C=S,35.4 ± 0.5,+16.3 ± 0.5
ClC1=NCCSO1>>O=C(Cl)NCC=S,55.6 ± 2.1,-21.5 ± 0.5